Calculated reactions, lowest barriers found (gas phase, electronic energies; products apart; closed-shell steps only; from a machine-learned potential)

reactant: CNC#CC(C)C=O
product: CN=C=C1[C@@H](C)[C@H]1O
barrier: 42.7 ± 0.6 kcal/mol
reaction energy: 13.6 ± 0.6 kcal/mol

reactant: CNC#CC(C)C=O
product: CN=C=C1[C@@H](C)[C@@H]1O
barrier: 45.5 ± 0.6 kcal/mol
reaction energy: 13.3 ± 0.6 kcal/mol

reactant: CNC#CC(C)C=O
product: CNc1cc(C)co1
barrier: 52.8 ± 0.6 kcal/mol
reaction energy: -38.2 ± 0.6 kcal/mol

reactant: CNC#CC(C)C=O
product: CNC1=C=C(C)CO1
barrier: 54.7 ± 0.6 kcal/mol
reaction energy: 3.7 ± 0.6 kcal/mol

reactant: CNC#CC(C)C=O
product: CNC#C/C(C)=C/O
barrier: 69.3 ± 0.6 kcal/mol
reaction energy: 3.9 ± 0.6 kcal/mol

reactant: CNC#CC(C)C=O
product: C=CC#CNC.C=O
barrier: 78.6 ± 0.6 kcal/mol
reaction energy: 29.4 ± 0.6 kcal/mol

reactant: CC[C@@H]1/C(=C\N)OCC[C@@H]1C
product: CC.CC1C=C(C=N)OCC1
barrier: 66.4 ± 2.1 kcal/mol
reaction energy: 11.8 ± 0.8 kcal/mol

reactant: CC[C@@H]1/C(=C\N)OCC[C@@H]1C
product: CC[C@H]1[C@@H](C)CCO[C@@H]1C=N
barrier: 69.9 ± 0.8 kcal/mol
reaction energy: -2.4 ± 0.8 kcal/mol